Lowest calculated barriers found (gas phase, electronic energies; reactants and products apart; closed-shell steps only)

{
  "reactant": "CC1(C=S)CN1",
  "reactions_kj_mol": [
    {
      "product": "C=[NH+]/C(C)=C\\[S-]",
      "barrier": 151,
      "reaction_energy": -14,
      "error": 9,
      "type": "ring opening"
    },
    {
      "product": "C/C(C=N)=C/S",
      "barrier": 184,
      "reaction_energy": -63,
      "error": 9
    },
    {
      "product": "C=N/C(C)=C\\S",
      "barrier": 220,
      "reaction_energy": -25,
      "error": 2
    },
    {
      "product": "C.S=CC1=NC1",
      "barrier": 466,
      "reaction_energy": 134,
      "error": 2,
      "type": "loss of methane"
    }
  ]
}

* * *

{
  "reactant": "C[Si]1(C(Cl)C#N)COC1",
  "reactions_kj_mol": [
    {
      "product": "C[Si]1(N=C=CCl)COC1",
      "barrier": 183,
      "reaction_energy": 43,
      "error": 3,
      "type": "[1,3] shift of a group"
    },
    {
      "product": "C[Si@]1(Cl)COC[C@@H]1C#N",
      "barrier": 192,
      "reaction_energy": -242,
      "error": 3
    },
    {
      "product": "C=O.C=[Si](C)C(Cl)C#N",
      "barrier": 211,
      "reaction_energy": 132,
      "error": 9,
      "type": "retro-[2+2] cycloaddition"
    }
  ]
}

* * *

{
  "reactant": "SC1CCOC12OCO2",
  "reactions_kj_mol": [
    {
      "product": "C=O.O=C1OCCC1S",
      "barrier": 123,
      "reaction_energy": -29,
      "error": 3,
      "type": "retro-[2+2] cycloaddition"
    },
    {
      "product": "OCCC(S)=C1OCO1",
      "barrier": 337,
      "reaction_energy": 87,
      "error": 3
    },
    {
      "product": "C=CC(S)C1(O)OCO1",
      "barrier": 359,
      "reaction_energy": 39,
      "error": 3
    }
  ]
}

* * *

{
  "reactant": "C=C1OC(=C=S)CC=C1N",
  "reactions_kj_mol": [
    {
      "product": "N/C1=C/CC#CSCC1=O",
      "barrier": 162,
      "reaction_energy": 26,
      "error": 3,
      "type": "[3,3] sigmatropic shift"
    },
    {
      "product": "NC1=CC[C@]23O[C@@]12CC3=S",
      "barrier": 210,
      "reaction_energy": 73,
      "error": 3
    },
    {
      "product": "C=C=C(N)C1CC(=O)C1=S",
      "barrier": 214,
      "reaction_energy": 47,
      "error": 3,
      "type": "[3,3] sigmatropic shift"
    },
    {
      "product": "C=C1O[C@H]2C=C[C@]1(N)C2=S",
      "barrier": 268,
      "reaction_energy": -30,
      "error": 9
    },
    {
      "product": "C=C1OC(=C=S)CCC1=N",
      "barrier": 284,
      "reaction_energy": 7,
      "error": 3,
      "type": "[1,3] hydrogen shift"
    },
    {
      "product": "C=C1O[C@]2(C=S)C[C@@H]2C1=N",
      "barrier": 305,
      "reaction_energy": -8,
      "error": 3
    }
  ]
}

* * *

{
  "reactant": "CCC(C)(F)CP",
  "reactions_kj_mol": [
    {
      "product": "CC/C(C)=C/P.F",
      "barrier": 235,
      "reaction_energy": 69,
      "error": 2,
      "type": "loss of hydrogen fluoride"
    },
    {
      "product": "C=C(CC)CP.F",
      "barrier": 244,
      "reaction_energy": 76,
      "error": 2,
      "type": "loss of hydrogen fluoride"
    },
    {
      "product": "C=C(C)CC.FP",
      "barrier": 250,
      "reaction_energy": 43,
      "error": 2
    },
    {
      "product": "C/C=C(/C)CP.F",
      "barrier": 251,
      "reaction_energy": 65,
      "error": 2,
      "type": "loss of hydrogen fluoride"
    },
    {
      "product": "CC(C)(CF)CP",
      "barrier": 353,
      "reaction_energy": 20,
      "error": 2
    },
    {
      "product": "CC1(F)CCPC1.[H][H]",
      "barrier": 410,
      "reaction_energy": 58,
      "error": 9,
      "type": "loss of hydrogen"
    }
  ]
}

* * *

{
  "reactant": "CN(O)CS.N=C1OCO1",
  "reactions_kj_mol": [
    {
      "product": "CN(CS)OC1(N)OCO1",
      "barrier": 162,
      "reaction_energy": -62,
      "error": 3,
      "type": "addition"
    }
  ]
}